Calculated reactions and barriers (gas phase, no zero-point energy; closed-shell steps only; from a machine-learned potential, ±0.7 kcal/mol)

C#C[N:1]1C(=C=C=O)C=N[CH2:2]1>>C#C[NH+:1]1C(C#C[O-])=CN=[CH:2]1
broken C2-H3; formed N1-H3
activation energy 76.3 kcal/mol   ΔE = +50.3 kcal/mol

C#C[N:1]1[CH2:2]N=C[C:3]1=C=C=O>>C#C/[N:1]=[CH:2]/N=C\[CH:3]=C=C=O
broken N1-C3, C2-H4; formed C3-H4
activation energy 103.6 kcal/mol   ΔE = +24.8 kcal/mol